Calculated relative energies of isomers, kJ/mol (gas phase, electronic energies; best shapes found; from a machine-learned potential)

CCCNC(C)=O  0
CC1(O)CCCN1  45 ± 2
CC(=O)CCCN  55 ± 2
C=NC(C)(O)CC  100 ± 2

---

N#Cc1ccc(/C=C/CCC=O)cc1  0
N#Cc1ccc(/C=C\CCC=O)cc1  8 ± 4
C=COC(C=C)c1ccc(C#N)cc1  85 ± 4

---

CCC1=CC(CC=O)C1  0
C=C/C=C(\CC)OC=C  23 ± 2
C=COC1(CC)C=CC1  73 ± 2

---

C=C/C=C(\N)CCC=O  0
C=C(N)/C=C/CCC=O  5 ± 3
C=COC1=CCCC1N  32 ± 3
C=COC(C=C)C(C)=N  79 ± 3
C=COC(C=C)C(=C)N  90 ± 3
C=CO[C@@H]1[C@@H]2CC[C@]12N  148 ± 3
C=C[C-](/[O+]=C\C)C(=C)N  248 ± 9

---

C=C(Cl)C1=CNC1=S  0
C=CNC(=S)C#CCl  6 ± 2
S=C1NC2CC(Cl)=C12  88 ± 2
S=C1N2[C@@H]3C[C@@H](Cl)[C@@]132  127 ± 2
SC1=NC2CC(Cl)=C12  139 ± 2
SC1=C2C(Cl)=CC2N1  160 ± 2

---

CC[C@@]1(C)CN[C@@H](C)S1  0
C=CSC(C)(CC)CN  82 ± 3
CCC1(C)CNC[CH-][SH+]1  257 ± 3

---

O=CCC1CSCN1O  0
O/C=C/C1CSCN1O  40 ± 3
O=CCCCSCN=O  83 ± 3
[CH2-][S+]1CC(CC=O)NO1  179 ± 3

---

CC1=NN=CC1  0
C=C1CCN=N1  42 ± 2
C=C1CC=[NH+][N-]1  113 ± 2
C=NN=C1CC1  190 ± 2

---

ClC/C=C/[C@@H]1O[C@H]2CON1O2  0
C=COC(/C=C/CCl)ON=O  11 ± 3
C=COC(/C=C/CCl)[N+](=O)[O-]  16 ± 3
C=CO/C=C\C(CCl)ON=O  20 ± 3
C=COC(/C=C/CCl)=[N+](\[O-])O  61 ± 3

---

CC(C)C(C)C#CC=N  0
CC(=C=C=CN)C(C)C  31 ± 3
CC1C(=C=CN)C1(C)C  77 ± 3